Calculated reaction path (gas phase, electronic energies; ±1.5 kcal/mol)

C=C=C1N=NC(S)=C=C2CC21 → C=C=C1N=[NH+]C([S-])=C=C2CC21 ([1,3] hydrogen shift)

17
reactant, positions in Å
C -0.269 -2.981 1.313
C -0.271 -1.812 0.738
C -0.239 -0.641 0.124
N -1.560 -0.016 0.179
N -1.976 1.090 -0.228
C -1.173 2.058 -0.964
S -2.122 3.085 -2.012
C 0.136 2.056 -0.813
C 1.139 1.272 -0.575
C 2.009 0.635 0.395
C 1.052 -0.202 -0.493
H -0.487 -3.876 0.745
H -0.065 -3.081 2.370
H -3.282 2.557 -1.603
H 1.804 0.736 1.453
H 3.049 0.519 0.122
H 1.515 -0.855 -1.221

17
transition state, 23.3 kcal/mol above the reactant
C -0.444 -2.891 1.290
C -0.397 -1.749 0.671
C -0.308 -0.588 0.039
N -1.592 0.056 -0.030
N -1.840 1.222 -0.390
C -0.995 2.227 -1.067
S -2.179 2.974 -2.052
C 0.300 2.233 -0.770
C 1.187 1.314 -0.523
C 2.007 0.580 0.422
C 1.011 -0.154 -0.519
H -0.615 -3.810 0.744
H -0.325 -2.946 2.364
H -2.830 1.820 -1.022
H 1.790 0.644 1.481
H 3.042 0.401 0.164
H 1.451 -0.789 -1.274

17
product, +4.8 kcal/mol relative to the reactant
C -0.291 -2.449 1.966
C -0.370 -1.557 1.021
C -0.408 -0.625 0.066
N -1.656 -0.166 -0.301
N -1.847 0.986 -0.931
C -1.126 2.137 -1.217
S -1.901 3.359 -2.030
C 0.211 2.196 -0.746
C 1.068 1.244 -0.566
C 2.021 0.383 0.119
C 0.843 -0.231 -0.634
H -0.373 -3.507 1.744
H -0.156 -2.161 3.001
H -2.803 1.069 -1.262
H 1.999 0.369 1.201
H 2.990 0.235 -0.335
H 1.060 -0.738 -1.566

Changing bonds at start, saddle and product (Å; atoms numbered as listed): S7-H14 1.34, 1.68, 2.58; N5-H14 2.40, 1.32, 1.01